Loss of formaldehyde, calculated reaction energy (electronic energies, gas phase; products apart; closed-shell steps only; ±0.6 kcal/mol)

(reaction energy; kcal/mol)
COC(=C=S)CO → C=O.C[OH+]C#C[S-]: 88
CCC(CO)/C(F)=C\Cl → C=O.CC/C=C(/F)CCl: 18
CC/C(C)=C(\O)C(O)CO → C=O.CCC(C)/C(O)=C/O: 19
CO[C@]1(Cl)C(=O)[C@@H]2CCN1C2 → C=O.OC1=C(Cl)N2CCC1C2: 29
COC(=C=S)CO → C=O.OCC#CS: 21
CCN(C=C=NN)CO → C=O.CC/N=C\C=N\N: 1
C=C(NN)[SiH2]C(C)(O)C=O → C=C(NN)[SiH2]C(C)=O.C=O: 26
CCC=C=NCO → C=O.CCC=C=N: 17
COC(C#C[SiH2]O)=C(C)C → C=O.CC(C)=C=C=C[SiH2]O: 25
COC(O)N=N → C=O.N/N=C\O: 5